Computed reactions, easiest found (electronic energies, gas phase; products apart; ±3 kJ/mol)

Reactions of CCC(=O)[C@@H](C)O[C@@H](C)N
1. CC=N.CCC(=O)C(C)O; energy change 55 kJ/mol, activation energy 211 kJ/mol
2. CC.C[C@H]1NC(=O)[C@@H](C)O1; energy change -25 kJ/mol, activation energy 301 kJ/mol